Calculated reaction path (electronic energies, gas phase; ±4 kJ/mol)

N#C[C@](N)(CC=O)[C@@H]1CO1 → N#C[C@@]1([C@@H]2CO2)C[C@H](O)N1

Reactant (Å):
C 0.045 0.284 0.007
N -1.408 0.314 -0.023
C 0.546 1.658 -0.187
N 0.967 2.720 -0.367
C 0.467 -0.242 1.385
C 0.703 -0.591 -1.059
C 0.050 -0.913 -2.322
O 0.081 -1.855 -1.237
C -0.172 0.543 2.505
O -0.570 0.032 3.521
H -1.755 0.805 -0.837
H -1.754 -0.638 -0.055
H 1.552 -0.179 1.491
H 0.174 -1.287 1.470
H 1.786 -0.619 -1.012
H -0.930 -0.512 -2.541
H 0.661 -1.182 -3.174
H -0.235 1.634 2.355

Transition state (Å), 223 kJ/mol above it:
C 0.431 0.367 -0.101
N -0.997 0.529 0.285
C 0.968 1.620 -0.633
N 1.384 2.610 -1.062
C 0.836 0.118 1.376
C 0.691 -0.751 -1.084
C -0.335 -1.205 -2.016
O -0.019 -1.944 -0.828
C -0.622 0.443 1.832
O -1.403 -0.578 2.145
H -1.538 1.274 -0.141
H -1.512 -0.465 0.760
H 1.619 0.775 1.741
H 1.066 -0.924 1.571
H 1.738 -0.876 -1.341
H -1.310 -0.734 -2.005
H -0.037 -1.676 -2.942
H -0.750 1.389 2.366

Product (Å), at +32 kJ/mol:
C 0.465 0.472 -0.173
N -0.961 0.638 0.157
C 1.139 1.700 -0.603
N 1.658 2.675 -0.946
C 0.745 0.084 1.304
C 0.722 -0.638 -1.170
C -0.351 -1.144 -2.019
O 0.066 -1.853 -0.842
C -0.730 0.429 1.593
O -1.530 -0.560 2.147
H -1.397 1.503 -0.127
H -1.525 -1.298 1.527
H 1.484 0.693 1.815
H 0.969 -0.973 1.423
H 1.754 -0.748 -1.486
H -1.326 -0.688 -1.935
H -0.103 -1.633 -2.951
H -0.870 1.314 2.211

Changing bonds at start, saddle and product (Å; atoms numbered as listed): N2–H12 1.01, 1.22, 2.44; N2–C9 2.82, 1.59, 1.47; O10–H12 3.83, 1.39, 0.96


CC(=O)OCC(N)(C#N)c1ccco1 → C=C=O.N#CC(N)(CO)c1ccco1 (loss of ketene)

Reactant (Å):
C 0.529 0.201 0.518
N 0.302 -0.508 1.766
C 0.591 1.674 0.711
N 0.624 2.812 0.916
C -0.611 -0.123 -0.443
C 1.816 -0.284 -0.079
C 2.609 -1.346 0.203
C 3.667 -1.306 -0.763
C 3.427 -0.229 -1.545
O 2.294 0.411 -1.142
O -1.810 0.351 0.172
C -2.909 0.310 -0.617
C -4.110 0.823 0.115
O -2.884 -0.101 -1.745
H -0.601 -0.242 2.137
H 1.005 -0.248 2.446
H -0.462 0.365 -1.405
H -0.657 -1.202 -0.579
H 2.448 -2.065 0.985
H 4.494 -1.989 -0.856
H 3.933 0.205 -2.386
H -3.866 1.741 0.642
H -4.419 0.084 0.852
H -4.916 0.988 -0.591

Transition state (Å), 309 kJ/mol above it:
C 0.199 -0.241 0.394
N -0.106 -0.779 1.707
C 0.099 1.241 0.358
N -0.081 2.385 0.348
C -0.888 -0.762 -0.593
C 1.562 -0.680 -0.025
C 2.375 -1.678 0.399
C 3.519 -1.647 -0.465
C 3.305 -0.636 -1.339
O 2.111 -0.032 -1.088
O -2.120 -0.221 -0.328
C -2.682 2.030 -0.968
C -3.162 1.931 0.347
O -2.313 2.172 -2.023
H -1.105 -0.705 1.854
H 0.370 -0.270 2.440
H -0.543 -0.510 -1.606
H -0.856 -1.855 -0.488
H 2.172 -2.346 1.216
H 4.380 -2.290 -0.437
H 3.871 -0.229 -2.156
H -2.732 2.723 0.954
H -2.636 0.833 0.470
H -4.248 1.892 0.345

Product (Å), at +135 kJ/mol:
C 0.106 -0.336 0.713
N -0.069 -0.980 2.000
C -0.006 1.145 0.798
N -0.156 2.289 0.886
C -1.016 -0.836 -0.220
C 1.442 -0.707 0.151
C 2.347 -1.654 0.498
C 3.406 -1.550 -0.463
C 3.053 -0.556 -1.310
O 1.851 -0.026 -0.952
O -2.288 -0.557 0.315
C -2.175 2.306 -1.619
C -3.043 2.457 -0.641
O -1.413 2.131 -2.474
H -1.039 -0.879 2.278
H 0.513 -0.548 2.705
H -0.879 -0.405 -1.213
H -0.912 -1.918 -0.277
H 2.259 -2.336 1.324
H 4.306 -2.137 -0.511
H 3.517 -0.116 -2.173
H -2.684 2.845 0.297
H -2.540 0.340 0.061
H -4.092 2.350 -0.860

Changing bonds at start, saddle and product (Å; atoms numbered as listed): O11–C12 1.35, 2.41, 3.46; C13–H23 1.09, 1.22, 2.29; O11–H23 2.71, 1.42, 0.97